Easiest reactions found, calculated (gas phase, no zero-point energy; reactants and products apart; closed-shell steps only; from a machine-learned potential)

reaction, reaction energy, barrier (kJ/mol)
O=C(Cc1ccncc1)SCCO >> C=CO.OC(=S)Cc1ccncc1  +105 ± 4  247 ± 4
O=C(Cc1ccncc1)SCCO >> OCCS/C(O)=C/c1ccncc1  +59 ± 4  292 ± 4
O=C(Cc1ccncc1)SCCO >> Cc1ccncc1.O=C1OCCS1  +4 ± 4  339 ± 4
C[Si](C)(C)c1ccc[nH]1.F >> C[Si](C)(C)F.c1cc[nH]c1  -138 ± 3  129 ± 3
C[Si](C)(C)c1ccc[nH]1.F >> C.C[Si](C)(F)c1ccc[nH]1  -158 ± 3  134 ± 3
C[Si](C)(C)c1ccc[nH]1.F >> C[Si](C)(C)C1=CCC(F)N1  +24 ± 3  181 ± 3
C[Si](C)(C)c1ccc[nH]1.F >> C[Si](C)(C)[C@@H]1NC=C[C@H]1F  +64 ± 3  196 ± 3
O=CO.c1c[nH]c(-c2ccncc2)c1 >> O=CO[C@@H]1C=CN[C@H]1c1ccncc1  +49 ± 4  174 ± 4
O=CO.c1c[nH]c(-c2ccncc2)c1 >> OC(O)C1C=CN=C1c1ccncc1  +59 ± 4  178 ± 4
O=CO.c1c[nH]c(-c2ccncc2)c1 >> O=CO[C@@H]1C=NC=C[C@H]1c1ccc[nH]1  +96 ± 4  262 ± 4
C=CNCF.CB1CCCO1 >> CCC(NCF)B1CCCO1  -67 ± 3  238 ± 3
C=CNCF.CB1CCCO1 >> C=CN(CF)CCCB(C)O  -52 ± 3  265 ± 3
C=CNCF.CB1CCCO1 >> CB1OCC[C@@H]1[C@@H](C)NCF  -91 ± 3  337 ± 9
C=P.CC(=O)Oc1ccc[nH]1 >> CC(=O)O[C@@]12C=C[C@@H](N1)PC2  -71 ± 3  35 ± 3
C=P.CC(=O)Oc1ccc[nH]1 >> CC(=O)CPC1C=CNC1=O  -130 ± 3  97 ± 3
C=P.CC(=O)Oc1ccc[nH]1 >> CC(=O)OC1=NC=CC1CP  -55 ± 3  130 ± 3
C=P.CC(=O)Oc1ccc[nH]1 >> CPC1C=CC(OC(C)=O)=N1  -91 ± 3  138 ± 3
C=P.CC(=O)Oc1ccc[nH]1 >> CC(=O)OC1=CC(CP)C=N1  -43 ± 3  162 ± 3
C=P.CC(=O)Oc1ccc[nH]1 >> CC(=O)Oc1cccn1CP  -76 ± 3  197 ± 3
CSC(=O)C[Si](C)(C)C >> C=C(O[Si](C)(C)C)SC  -6 ± 3  148 ± 3
CSC(=O)C[Si](C)(C)C >> C.C[Si]1(C)CSC(=O)C1  +30 ± 3  366 ± 3
CSC(=O)C[Si](C)(C)C >> C=[Si](C)C.CSC(C)=O  +233 ± 3  381 ± 3
BC.NCc1ccc[nH]1 >> CB[C@@H]1C=CN[C@H]1CN  -42 ± 3  37 ± 3
BC.NCc1ccc[nH]1 >> BC1(CN)C=CC=N1.C  +45 ± 3  153 ± 3
BC.NCc1ccc[nH]1 >> BCC1(CN)C=CCN1  +28 ± 3  201 ± 3
Br.COc1ccc[nH]1 >> COC1(Br)C=CCN1  -10 ± 2  24 ± 2
Br.COc1ccc[nH]1 >> COC1=CCC(Br)N1  -20 ± 2  75 ± 2
Br.COc1ccc[nH]1 >> CO[C@@H]1C=C[C@@H](Br)N1  +3 ± 2  83 ± 2